Addition, calculated barrier (electronic energies, gas phase; relative to separate molecules; closed-shell steps only; machine-learned potential)

barrier in eV
C/N=C(\F)CO.CSC(=O)CCl | CNC(F)(CO)O/C(=C\Cl)SC | 1.75 ± 0.04
C=CO.FC/C=C/CCl | OCCC(/C=C/Cl)CF | 1.75 ± 0.09
C1=CCC=C1.[SiH3]/C=C/CCl | [SiH3]CC(CCl)C1C=CC=C1 | 1.22 ± 0.03
Cl.N#Cc1ccc(/C=C/CCl)cc1 | N#Cc1ccc(CC(Cl)CCl)cc1 | 1.82 ± 0.04
ClC/C=C/c1cccs1.[SiH4] | [SiH3]C1(/C=C/CCl)C=CCS1 | 1.94 ± 0.03
C#CC/C=C/CCl.[SiH4] | [SiH3]/C=C/C/C=C/CCl | 2.33 ± 0.02
C=CN(C)C.S/C=C/CCl | CN(C)CCS/C=C/CCl | 2.60 ± 0.03
Cl.ClC/C=C/Br | ClCCC(Cl)Br | 1.85 ± 0.02
C=CO.OC/C=C/CCl | OCCC(/C=C/Cl)CO | 1.71 ± 0.03
CNSC(F)=S.Cl/C=C/CCl | CN(SC(F)=S)C(CCl)CCl | 2.49 ± 0.03
C#CC/C=C/CCl.C1=CCC=C1 | C=C(C/C=C/CCl)C1C=CC=C1 | 1.50 ± 0.04
F/C=C\CCl.NO | NOC(F)CCCl | 2.30 ± 0.02
FC/C=C/CCl.NO | ONC(CF)CCCl | 2.22 ± 0.02
O=CO.OCC/C=C/CCl | OC/C=C\C(CCl)C(O)O | 1.85 ± 0.03
CS/C=C\CCl.P | CSC(P)CCCl | 1.77 ± 0.09